Loss of hydrogen bromide: 12 computed examples (electronic energies, gas phase; reactants and products apart; closed-shell steps only; from a machine-learned potential)

(reaction energy; kJ/mol)
C#CC(Br)(CC)C(=C)C>>Br.C#C/C(=C\C)C(=C)C  47 ± 3
C/C(Br)=C(/F)C#CCN>>Br.C=C=C(F)C#CCN  157 ± 3
CC(C)C#CC(F)(Cl)Br>>Br.CC(C)=C=C=C(F)Cl  86 ± 3
[SiH3]C1=NCC1(Cl)Br>>Br.[SiH3]C1=NC=C1Cl  208 ± 2
C[C@H](Br)S[C@H](C)NO>>Br.C=CSC(C)NO  95 ± 2
C#CC(Br)C1=C(C)CN1>>Br.C#C/C=C1/NCC1=C  43 ± 3
NC1(S)C=C1Br>>Br.C#CC(=N)S  -21 ± 2
COP(C)[C@H]([SiH3])[C@](F)([SiH3])Br>>Br.COP(C)/C([SiH3])=C(/F)[SiH3]  55 ± 3
CSCC(C)(F)Br>>Br.C=C(F)CSC  91 ± 2
CN1SNCC1(Br)C=O>>Br.C/N=C(\C=O)CN=S  164 ± 9
OCP1CCCC(Cl)(Br)O1>>Br.OCP1CCC=C(Cl)O1  78 ± 3
CC(Cl)(Br)BO.Cc1c[nH]sc1=O>>Br.C=C(Cl)BO.CC1C=NSC1=O  82 ± 4